Isomers by computed energy, kJ/mol (electronic energies, gas phase; best shapes found)

C=C1CC(C)(C)CPCC1C < C=CCC(C)(C)CP/C=C/C < C[C@H]1CPC[C@]2(C)CC[C@@H]1C2 < C=PCC(C)(C)C[C@H]1C[C@@H]1C
0, 84 ± 3, 104 ± 3, 108 ± 3

C/C(N)=N\SN < CC(N)(N)N=S < CC1(N)NN1S
0, 92 ± 9, 170 ± 9

O=C1CCC[SiH2]C1 < OC1=CCC[SiH2]C1 < C[SiH2]CCC=C=O < C=C(O)C1CC[SiH2]1 < C=C(O)/C=C\C[SiH3]
0, 52 ± 2, 103 ± 2, 138 ± 2, 152 ± 2

CC1(F)CN=C(N)C1 < C=C(C)CNC(=N)F < C=C(C)C/N=C(/N)F < C[C@H]1C[C@H]1/N=C(/N)F < CC1(C)CN1C(=N)F
0, 70 ± 2, 78 ± 2, 106 ± 2, 119 ± 2

CCC(=O)OCC(O)F < CCC(=O)OC(F)CO < CC[C@]1(O)OC[C@H](F)O1 < C/C=C(/O)OC(F)CO
0, 25 ± 3, 34 ± 3, 128 ± 3

C/C=C(CBr)\C(O)=C\F < C[C@H]1C(CBr)=C(O)[C@H]1F < CCC1(CBr)O/C1=C\F
0, 10 ± 3, 103 ± 3